[1,3] hydrogen shift, calculated (electronic energies, gas phase; closed-shell steps only; ±0.6 kcal/mol)

reaction energy in kcal/mol
Cc1nc(P)co1 | CC1=NC(=P)CO1 | 8.2
N=c1[nH]ccn1SC=O | Nc1nccn1SC=O | -9.7
CC1(/C(F)=N\O)CO1 | C[C@]1([C@@H](F)N=O)CO1 | 15.3
CN/C=C(\C)C(C=O)SN | CN/C=C(C)/C(=C/O)SN | 3.2
CC/C=C(C)/C(C)=N/PS | CC/C=C(C)/C(C)=[NH+]/P[S-] | 6.5
N/C(O)=C\C(=O)CO | [NH3+]C(=O)/C=C(\[O-])CO | 12.0
CNc1ncoc1Br | C/N=C1\N=COC1Br | 0.2
C#CCN/C=C/CCC | C#CC/N=C/CCCC | -2.8
CC1(C(N)S)CC1 | CC1(C([NH3+])[S-])CC1 | 20.2
CCC(O)/C(C=S)=N\O | CCC(O)C(=C=S)NO | 20.9
C=C(C)N(O)C(=C)O | C=C(C)N(O)C(C)=O | -22.0
CC(=S)C(C)(N)C(O)=S | C=C(S)C(C)(N)C(O)=S | 5.2
CC(C)(O)C(N)(N)S | CC(C)(O)C(N)([NH3+])[S-] | 11.1
O=NC1C=C(O)C1 | O/N=C1/C=C(O)C1 | -16.8
C/C(=C(\O)[C@H](C)S)[C@@H](C)CO | C[C@@H](CO)[C@@H](C)C(=O)[C@H](C)S | -11.7